Loss of acetic acid, calculated barrier and reaction energy (gas phase, no zero-point energy; products apart; closed-shell steps only; machine-learned potential, ±0.02 eV)

(barrier, reaction energy; eV)
C#CCC(OC)OC(C)=O>>C#C/C=C\OC.CC(=O)O  1.89  +0.74
CSC(CS(C)=O)OC(C)=O>>CC(=O)O.CS/C=C/S(C)=O  2.01  +0.60
CC(=O)OC(C)CC#N>>C/C=C\C#N.CC(=O)O  2.01  +0.65
COc1ccc(CCOC(C)=O)cc1>>C=Cc1ccc(OC)cc1.CC(=O)O  2.32  +0.59
CC(=O)OC(C)OC(F)(F)F>>C=COC(F)(F)F.CC(=O)O  2.33  +0.91
CC(=O)OCC(CO)OC(C)=O>>C=C(CO)OC(C)=O.CC(=O)O  2.41  +0.70
COCC(OC(C)=O)C(=O)OC>>CC(=O)O.CO/C=C/C(=O)OC  2.47  +0.24